Calculated relative energies of isomers, kcal/mol (gas phase, electronic energies; best shapes found)

S=C1CCC(CCl)O1  0
O[C@@H]1CC=C(S)[C@H]1Cl  6 ± 1
O[C@@H]1CCC(=S)[C@H]1Cl  6 ± 1
O=C(S)CC/C=C\Cl  6 ± 1
O=CCC/C(S)=C\Cl  16 ± 1
S[C@]12CC[C@H](Cl)[C@H]1O2  17 ± 1
S[C@@]12CC[C@@H](O1)[C@@H]2Cl  23 ± 1

NCC(NO)C(=S)Cl  0
NCS/C(Cl)=C/NO  1 ± 1
NCS[C@@H](Cl)[C@@H]1NO1  11 ± 1
NC/[S+]=C(\Cl)CN[O-]  32 ± 2